Isomers, calculated energies in kcal/mol (gas phase, no zero-point energy; best shapes found; ±0.6 kcal/mol)

| isomer | energy |
|---|---|
| CC(=N)CC(C)(F)C=O | 0 |
| CC1=NOCC(C)(F)C1 | 22 |
| C/C(=C/C(C)(C)F)N=O | 45 |

| isomer | energy |
|---|---|
| CC1=NCOP(N)C1O | 0 |
| C=C1NCOP(N)C1O | 4 |
| C[C@]12NCOP(N)[C@H]1O2 | 8 |
| C/C=N/COP(=[NH2+])=C[O-] | 15 |
| C/C(CO)=N/COP=N | 18 |
| C=NC(C)/C(O)=[P+](/N)[O-] | 22 |
| CC(=N/CO)/C(O)=P/N | 28 |